Lowest calculated barriers found (electronic energies, gas phase; reactants and products apart; closed-shell steps only; machine-learned potential, ±0.6 kcal/mol)

CC1C=NC=C(NO)C1

| product | barrier (kcal/mol) | reaction energy (kcal/mol) | kind |
|---|---|---|---|
| CC1=CN=CC(NO)C1 | 45.2 | +1.5 | [1,5] hydrogen shift |
| CC1C=C(NO)C=NC1 | 47.0 | +1.3 | [1,5] hydrogen shift |
| C=C(/C=N\C=C/C)NO | 53.9 | +20.8 | ring opening |
| CC1C=NC/C(=N/O)C1 | 56.3 | -10.8 | [1,3] hydrogen shift |
| CC1(NO)C=NC=CC1 | 62.4 | +1.4 | [1,5] shift of a group |

* * *

NCCC(=O)O.O[C@H]1OC[C@@H]1S

| product | barrier (kcal/mol) | reaction energy (kcal/mol) | kind |
|---|---|---|---|
| NCCC(O)(O)S[C@H]1CO[C@@H]1O | 43.3 | +0.8 | addition |
| NCCC(O)(O)O[C@H]1OC[C@@H]1S | 43.8 | +3.2 | addition |
| CCN.O=C(O)S[C@H]1CO[C@@H]1O | 82.0 | +4.1 |  |